Calculated reactions, lowest barriers found (gas phase, electronic energies; reactants and products apart; closed-shell steps only)

reaction, barrier, reaction energy (kcal/mol)
C=CN(C)C(C)(Cl)C(=C)F -> C=CN(C)C(=C)C(=C)F.Cl | 28.8 ± 0.7 | 14.6 ± 0.7
C=CN(C)C(C)(Cl)C(=C)F -> C/N=C/CC/C(F)=C(\C)Cl | 44.2 ± 0.8 | -7.6 ± 0.7
C=CN(C)C(C)(Cl)C(=C)F -> CC1=C(F)CCC(Cl)N1C | 60.9 ± 2.1 | -25.3 ± 0.7
C=CN(C)C(C)(Cl)C(=C)F -> C#CC(C)(Cl)N(C)C=C.F | 75.5 ± 0.7 | 28.0 ± 0.7
C=CN(C)C(C)(Cl)C(=C)F -> C=CN1C[C@](C)(F)[C@@]1(C)Cl | 95.0 ± 0.7 | -7.9 ± 0.7
C=C(C)/N=C(/Cl)C#CBr -> CC1=NC(Cl)=C=C(Br)C1 | 27.4 ± 0.6 | -2.5 ± 0.6
CC1CN=C=C(S)S1 -> C=CC.N#CC(=S)S | 19.8 ± 0.6 | -10.5 ± 0.6
CC1CN=C=C(S)S1 -> CC1CN=CC(=S)S1 | 25.5 ± 0.6 | -40.1 ± 0.6
CC1CN=C=C(S)S1 -> C=NC#CS.CC=S | 42.5 ± 0.6 | 29.8 ± 0.6
CC1CN=C=C(S)S1 -> CC(S)CN=C=C=S | 42.8 ± 0.6 | 7.1 ± 2.1
C#CO/C=C(/C)C=O -> C=C(C=O)C1OC1=C | 63.8 ± 0.3 | -12.5 ± 0.3
C[SiH](C)O.OC1=NN=CC1 -> C[Si](C)(O)[C@H]1C[C@H](O)N=N1 | 33.5 ± 0.8 | -18.0 ± 0.7
C[SiH](C)O.OC1=NN=CC1 -> C[Si@H](O)C[C@@]1(O)CCN=N1 | 52.5 ± 0.7 | -12.6 ± 0.7
C=C(S)N1OCOC1(C)F -> C=C([S-])[NH+]1OCOC1(C)F | 32.5 ± 0.7 | 21.9 ± 0.7
C=C(S)N1OCOC1(C)F -> C/C(S)=N\C(C)(F)OC=O | 32.8 ± 0.8 | -55.0 ± 0.7
C=C(S)N1OCOC1(C)F -> CC(=S)N1OCOC1(C)F | 45.2 ± 0.7 | -14.1 ± 0.7
C=C(S)N1OCOC1(C)F -> C#CN1OCOC1(C)F.S | 75.7 ± 0.7 | 40.1 ± 0.7
C=C(N)[C@H](C)[C@H](C)C(C)C -> CC(=N)[C@H](C)[C@H](C)C(C)C | 61.3 ± 0.7 | -4.8 ± 0.7
C=C(N)[C@H](C)[C@H](C)C(C)C -> C/C=C(/C)N.C=CC(C)C | 61.4 ± 0.7 | 20.6 ± 0.7
C=C(N)[C@H](C)[C@H](C)C(C)C -> [CH-]=C([NH3+])[C@H](C)[C@H](C)C(C)C | 77.9 ± 0.7 | 73.5 ± 0.7
C=C(N)[C@H](C)[C@H](C)C(C)C -> C=C(N)/C(C)=C\C.CCC | 108.4 ± 0.7 | 19.0 ± 0.7
CN/C=C(\C)OCC(S)Cl -> CN[C@H]1S[C@@H](Cl)CO[C@@H]1C | 34.3 ± 0.7 | -19.6 ± 0.7
CN/C=C(\C)OCC(S)Cl -> CNC[C@]1(C)OC[C@@H](Cl)S1 | 39.6 ± 0.7 | -19.3 ± 0.7
CN/C=C(\C)OCC(S)Cl -> CN/C=C(\C)OCC=S.Cl | 43.4 ± 0.7 | 16.7 ± 0.7
CN/C=C(\C)OCC(S)Cl -> CN/C=C(\C)O/C=C/S.Cl | 54.5 ± 0.7 | 14.8 ± 0.7
CN/C=C(\C)OCC(S)Cl -> C=C(/C=N/C)OCC(S)Cl.[H][H] | 69.3 ± 0.7 | 28.1 ± 0.7
CN/C=C(\C)OCC(S)Cl -> CC#CNC.OCC(S)Cl | 75.8 ± 0.7 | 29.6 ± 0.7